Isomers by computed energy, kJ/mol (electronic energies, gas phase; best shapes found; from a machine-learned potential)

| isomer | energy |
|---|---|
| C[C@H]1CN(C)[C@H](C)S1 | 0 |
| C[C@H]1CN(C)[C@@H](C)S1 | 0 |
| C/C=C/N(C)C(C)S | 60 ± 2 |
| CC/C=[N+](/C)C(C)[S-] | 134 ± 2 |
| C/C=C/[NH+](C)C(C)[S-] | 159 ± 2 |

| isomer | energy |
|---|---|
| CC1OCN=C1CF | 0 |
| C=NC(CF)C(C)=O | 20 ± 2 |
| CC1OCN/C1=C/F | 44 ± 2 |
| C=C/C(CF)=N\CO | 74 ± 2 |

| isomer | energy |
|---|---|
| C=C(C)C1=CSNCC1 | 0 |
| C=C1CSCC12CCN2 | 27 ± 3 |
| C=C(C)C1(C=S)CCN1 | 84 ± 3 |

| isomer | energy |
|---|---|
| C=N/C=N/CCSN=C | 0 |
| C=NSC/C=N/C1CN1 | 43 ± 3 |
| C=C/N=N\CCSN=C | 109 ± 3 |
| C=NSCCN1C2CN21 | 211 ± 3 |
| C=NSCCN1[C-]2C[NH+]21 | 382 ± 3 |
| C=NSCC[NH+]1C2[CH-]N21 | 450 ± 3 |

| isomer | energy |
|---|---|
| O=NC1=CCCP(F)C1=O | 0 |
| O=N[C@@]1(F)[C@H]2CCC(=O)P21 | 92 ± 3 |
| O=C(/C(F)=N/O)P1C=CC1 | 97 ± 3 |
| O=C(/C(F)=N\O)P1C=CC1 | 116 ± 3 |
| O=C=PCC/C=C(/F)N=O | 138 ± 3 |
| O=N[C@]1(F)C(=O)P2CC[C@@H]21 | 165 ± 3 |

| isomer | energy |
|---|---|
| C=c1c[nH+]c([O-])c/c1=C\O | 0 |
| [O-]C1=CCC(=C=CO)C=[NH+]1 | 119 ± 9 |
| O=C1NC=C2CC1/C2=C\O | 164 ± 9 |
| O=C1N=CC2=C(CO)C1C2 | 186 ± 9 |
| O/C=C1/C2=CN=C(O)C1C2 | 238 ± 9 |
| O=C[C@]12C3=CN[C@@]1(O)[C@H]2C3 | 251 ± 9 |